Retro-[4+2] cycloaddition: 6 computed examples (gas phase, no zero-point energy; products apart; ±0.6 kcal/mol)

(barrier, reaction energy; kcal/mol)
O=CC1=C[C@@H]2CC[C@H]1C2 → C=C.O=CC1=CCC=C1: 48.4, 30.7
FC1=C[C@@H]2CC[C@H]1C2 → C=C.FC1=CCC=C1: 47.6, 29.1
CC1OCC=C=C1[SiH3] → C#C/C([SiH3])=C\C.C=O: 31.3, 3.8
COC(=O)C1=C[C@@H]2CC[C@H]1C2 → C=C.COC(=O)C1=CCC=C1: 47.2, 30.3
CSC1=C[C@@H]2CC[C@H]1C2 → C=C.CSC1=CCC=C1: 52.0, 31.0
SC1=C[C@@H]2CC[C@H]1C2 → C=C.SC1=CCC=C1: 48.5, 31.2